Dissociation, calculated barrier and reaction energy (gas phase, electronic energies; products in contact; closed-shell steps only)

(barrier, reaction energy; kcal/mol)
- N#C[CH-]C(C#N)CC#N → N#C/C=C/CC#N.[C-]#N: 16.7 ± 0.7, 6.5 ± 0.6
- CC[C@H](C)[C@@H](N)Br → CCC(C)C=[NH2+].[Br-]: 19.2 ± 0.5, 11.2 ± 0.5
- O=NCOC1=CC=C(F)C1 → C=[N+]=O.[O-]C1=CC=C(F)C1: 43.8 ± 2.1, 19.7 ± 2.1
- C=C(NSN)C(C)OC → C=C([NH-])C(C)OC.[NH2+]=S: 44.3 ± 2.1, 42.3 ± 2.1
- CC(=O)/C=C(\[O-])CCC(C)=O → CC(=O)C=C=O.[CH2-]CC(C)=O: 95.2 ± 2.1, 81.9 ± 2.1